Calculated start, saddle point and product (electronic energies, gas phase; ±0.03 eV)

CC(=O)NOC(C)C(=O)O → CC(=O)OC(=O)C(C)ON

Reactant (Å):
C 1.1 -2.8 0.9
C 0.2 -1.8 0.3
O -1.0 -1.9 0.3
N 0.9 -0.6 -0.1
O 0.2 0.2 -1.0
C -0.7 1.1 -0.2
C -1.7 1.6 -1.3
C 0.1 2.3 0.4
O -0.2 3.4 0.3
O 1.2 1.9 1.0
H 0.6 -3.3 1.7
H 1.3 -3.6 0.1
H 2.1 -2.4 1.2
H 1.8 -0.8 -0.5
H -1.2 0.6 0.6
H -2.3 0.8 -1.6
H -2.3 2.3 -0.8
H -1.2 2.1 -2.1
H 1.3 0.9 1.0

Transition state (Å), 1.64 eV above it:
C 1.6 -1.9 1.5
C 0.4 -1.5 0.7
O -0.7 -1.9 0.7
N 0.9 -0.8 -0.6
O -0.2 -0.1 -1.3
C -1.0 0.8 -0.5
C -1.6 1.8 -1.5
C -0.2 1.4 0.7
O -0.5 2.6 1.0
O 0.6 0.7 1.2
H 1.2 -2.2 2.5
H 2.1 -2.7 1.1
H 2.2 -1.0 1.7
H 1.2 -1.4 -1.3
H -1.8 0.2 -0.1
H -2.1 1.2 -2.3
H -2.3 2.4 -1.0
H -0.8 2.4 -1.9
H 1.5 -0.1 -0.3

Product (Å), at 0.38 eV:
C 1.4 -1.5 2.2
C 0.2 -0.8 1.6
O -0.9 -1.2 1.5
N 1.1 -0.8 -1.3
O 0.4 0.4 -1.6
C -0.8 0.6 -0.9
C -1.7 1.5 -1.6
C -0.4 1.2 0.5
O -0.8 2.2 0.9
O 0.6 0.5 1.2
H 1.3 -1.6 3.3
H 1.4 -2.5 1.8
H 2.3 -1.0 2.0
H 1.3 -1.2 -2.2
H -1.2 -0.4 -0.7
H -1.9 1.0 -2.6
H -2.6 1.6 -1.1
H -1.2 2.4 -1.8
H 2.0 -0.5 -1.0

Bond lengths, start to saddle to product (Å; atoms in order): C2–N4 1.41, 1.55, 3.03; O10–H19 0.97, 1.92, 2.80; C2–O10 3.90, 2.26, 1.36; N4–H19 1.94, 1.03, 1.02